Reactions found by calculation (gas phase, electronic energies; products apart; closed-shell steps only)

CO[N:1](C)[S:2][CH:3](C)O → CO[NH:1]C.C[C:3](O)=[S:2] (fragmentation): broken N1–S2, C3–H4; formed N1–H4; barrier 211 ± 9 kJ/mol; ΔE = 2 ± 2 kJ/mol

CON(C)[S:1][CH:2](C)[OH:3] → CON(C)[SH:1].C[CH:2]=[O:3] (loss of acetaldehyde): broken S1–C2, O3–H4; formed S1–H4; barrier 238 ± 2 kJ/mol; ΔE = 70 ± 2 kJ/mol

C[C@@H:1]1[C@H](SN)[CH:3]=C(F)[O:2]1 → C[C@@H:1]1[C@H](SN)[C@@H:3]1C(F)=[O:2] ([1,3] shift of a group): broken C1–O2; formed C1–C3; barrier 210 ± 9 kJ/mol; ΔE = -28 ± 3 kJ/mol

C[C@H:1]1[O:2]C(F)=C[C@H:3]1SN → C[CH2:1]/[C:3](=C\C(F)=[O:2])SN (rearrangement): broken C1–O2, C3–H4; formed C1–H4; barrier 218 ± 3 kJ/mol; ΔE = -84 ± 3 kJ/mol

NS[C@H]1[C@@H:2]([CH3:1])[O:3]C(F)=[CH:4]1 → NSC([CH:2]=[CH2:1])[CH2:4]C(F)=[O:3] (rearrangement): broken C1–H5, C2–O3; formed C4–H5; barrier 271 ± 3 kJ/mol; ΔE = -51 ± 3 kJ/mol

B/[C:1](C)=C1/C(C)[CH2:4][O:3][CH2:2]1 → B[C@@H:1](C)C([C@@H](C)[CH:4]=[O:3])=[CH2:2] (rearrangement): broken C2–O3, C4–H5; formed C1–H5; barrier 306 ± 9 kJ/mol; ΔE = 19 ± 3 kJ/mol

CC1/[C:3](=[C:2](\C)[BH2:1])C[O:4][CH2:5]1 → C[C@H]1[C@@:3]2(C[O:4][BH:1][C@H:2]2C)[CH2:5]1 (rearrangement): broken B1–H6, O4–C5; formed B1–O4, C2–H6, C3–C5; barrier 375 ± 9 kJ/mol; ΔE = -163 ± 3 kJ/mol

B/C(C)=[C:1]1\CO[CH2:2][CH:3]1C → B/C(C)=[CH:1]\CO/[CH:2]=[CH:3]\C (rearrangement): broken C1–C3, C2–H4; formed C1–H4; barrier 417 ± 9 kJ/mol; ΔE = 81 ± 3 kJ/mol

C=C[C:1]1(C(=C)N)[O:2][CH2:3][S:4]1 → C=C[C:1](C(=C)N)=[O:2].[CH2:3]=[S:4] (retro-[2+2] cycloaddition): broken C1–S4, O2–C3; barrier 119 ± 3 kJ/mol; ΔE = 19 ± 3 kJ/mol

C=C[C:1]1(C(=C)N)[O:2][CH2:3][S:4]1 → C=C[C:1](C(=C)N)=[S:4].[O:2]=[CH2:3] (retro-[2+2] cycloaddition): broken C1–O2, C3–S4; barrier 161 ± 3 kJ/mol; ΔE = 19 ± 3 kJ/mol

C(=[CH2:1])[C:2]1(C(=[CH2:3])[NH2:4])OC[S:5]1 → C1=[C:2](OC[SH:5])C(=[NH:4])[CH2:3][CH2:1]1 (rearrangement): broken C2–S5, N4–H6; formed C1–C3, S5–H6; barrier 176 ± 3 kJ/mol; ΔE = -105 ± 3 kJ/mol

N=C1C[CH2:1][C:2](=O)[B:3]1O → N=C1C[CH2:1][B-:3]1(O)[C:2]#[O+] ([1,2] shift of a group): broken C1–C2; formed C1–B3; barrier 137 ± 3 kJ/mol; ΔE = 102 ± 2 kJ/mol

O=C1CC[C:2](=[NH:1])[B:3]1O → O=C(CC[C:2]#[N:1])[BH:3]O (rearrangement): broken N1–H4, C2–B3; formed B3–H4; barrier 283 ± 3 kJ/mol; ΔE = -3 ± 2 kJ/mol

N=C1C[CH2:1]C(=[O:2])B1O → N=C1C[CH:1]=C([OH:2])B1O ([1,3] hydrogen shift): broken C1–H3; formed O2–H3; barrier 283 ± 3 kJ/mol; ΔE = -21 ± 2 kJ/mol

N=C1B(O)[C:3](=O)[CH2:2][CH2:1]1 → N=C(B(O)[CH:3]=O)[CH:1]=[CH2:2] (rearrangement): broken C1–H4, C2–C3; formed C3–H4; barrier 293 ± 3 kJ/mol; ΔE = 61 ± 2 kJ/mol

N=[C:1]1B(O)C(=O)[CH2:3][CH2:2]1 → N=[CH:1]B(O)C(=O)[CH:3]=[CH2:2] (rearrangement): broken C1–C2, C3–H4; formed C1–H4; barrier 356 ± 3 kJ/mol; ΔE = 47 ± 2 kJ/mol

CC[CH:1](NN)[C:2](=N)[Cl:3] → CC[C:1](NN)=[C:2]=N.[ClH:3] (loss of hydrogen chloride): broken C1–H4, C2–Cl3; formed Cl3–H4; barrier 207 ± 2 kJ/mol; ΔE = 146 ± 2 kJ/mol

CC[CH:1](N[NH2:2])C(Cl)=[NH:3] → CC/[C:1](N[NH2:2])=C(\Cl)[NH2:3] (rearrangement): broken C1–H4, N2–H5; formed N2–H4, N3–H5; barrier 226 ± 2 kJ/mol; ΔE = 28 ± 2 kJ/mol

CC[CH:1](C(Cl)=[NH:4])[NH:2][NH2:3] → CC/[CH:1]=C(\Cl)[NH2:4].[NH:2]=[NH:3] (fragmentation): broken C1–N2, N3–H5; formed N4–H5; barrier 241 ± 2 kJ/mol; ΔE = 114 ± 2 kJ/mol

CC[CH:1](C(=N)Cl)[NH:2][NH2:3] → CC[C:1](C(=N)Cl)=[NH:2].[NH3:3] (loss of ammonia): broken C1–H4, N2–N3; formed N3–H4; barrier 245 ± 2 kJ/mol; ΔE = -50 ± 2 kJ/mol

CCC(NN)[C:1](=[NH:2])[Cl:3] → CCC(NN)/[CH:1]=[N:2]\[Cl:3] (rearrangement): broken C1–Cl3, N2–H4; formed C1–H4, N2–Cl3; barrier 393 ± 3 kJ/mol; ΔE = 125 ± 2 kJ/mol

CC(=O)[C:1]1([CH3:2])CC[N:3]1N=[S:4] → CC(=O)[C:1](CC/[N:3]=N/[SH:4])=[CH2:2] (rearrangement): broken C1–N3, C2–H5; formed S4–H5; barrier 146 ± 3 kJ/mol; ΔE = -10 ± 3 kJ/mol

CC(=O)[C:1]1(C)CC[N:2]1N=S → C/C([O-])=[C:1](\C)CC[N:2]=[N+]=S (ring opening): broken C1–N2; barrier 155 ± 9 kJ/mol; ΔE = 120 ± 9 kJ/mol

CC(=O)C1(C)C[CH2:1][N:2]1[N:3]=S → CC(=O)C1(C)C[CH2:1][N+:3]([S-])=[N:2]1 ([1,2] shift of a group): broken C1–N2; formed C1–N3; barrier 193 ± 9 kJ/mol; ΔE = -65 ± 3 kJ/mol

CC1(C([CH3:1])=[O:2])CCN1[N:3]=[S:4] → CC12CCN1[NH:3][S:4][O:2]C2=[CH2:1] (rearrangement): broken C1–H5; formed O2–S4, N3–H5; barrier 217 ± 3 kJ/mol; ΔE = 82 ± 3 kJ/mol

CC(=O)[C:1]1(C)[CH2:2][CH2:3][N:4]1N=[S:5] → CC(=O)[C:1]1(C)[N:4]=N[S:5]1.[CH2:2]=[CH2:3] (loss of ethylene): broken C1–C2, C3–N4; formed C1–S5; barrier 277 ± 3 kJ/mol; ΔE = 87 ± 3 kJ/mol

C=C(C)[C:1]1(COC)[NH:2][CH2:3][NH:4]1 → C=C(C)[C:1](COC)=[NH:4].[NH:2]=[CH2:3] (retro-[2+2] cycloaddition): broken C1–N2, C3–N4; barrier 202 ± 9 kJ/mol; ΔE = 9 ± 3 kJ/mol

COCC1([C:2](C)=[CH2:1])NC[NH:3]1 → COCC12NC[N:3]1[C:2]2(C)[CH3:1] (rearrangement): broken N3–H4; formed C1–H4, C2–N3; barrier 367 ± 3 kJ/mol; ΔE = 41 ± 3 kJ/mol